Calculated start, saddle point and product (electronic energies, gas phase; ±0.6 kcal/mol)

CCNSC(=S)C(C)(O)F → CCNSC(=S)C(C)=O.F (loss of hydrogen fluoride)

Reactant (Å):
C 1.46 -1.63 1.15
C 0.89 -2.36 -0.05
N -0.04 -1.51 -0.82
S 0.73 -0.28 -1.75
C 0.13 1.25 -1.19
S 0.70 2.52 -2.02
C -0.82 1.35 0.02
C -1.42 2.72 0.22
O -1.82 0.43 -0.03
F 0.01 1.08 1.12
H 2.14 -2.29 1.68
H 0.68 -1.31 1.82
H 2.02 -0.75 0.83
H 0.30 -3.22 0.28
H 1.69 -2.73 -0.69
H -0.57 -2.08 -1.48
H -0.64 3.46 0.33
H -2.02 2.67 1.12
H -2.05 2.97 -0.63
H -1.39 -0.44 -0.15

Transition state (Å), 28 kcal/mol above it:
C 1.70 -1.53 1.19
C 0.90 -2.28 0.15
N -0.03 -1.37 -0.59
S 0.80 -0.21 -1.68
C 0.04 1.31 -1.30
S 0.62 2.54 -2.19
C -1.13 1.28 -0.31
C -1.63 2.63 0.13
O -1.95 0.35 -0.57
F -0.23 0.82 0.96
H 2.36 -2.24 1.69
H 1.04 -1.07 1.93
H 2.30 -0.75 0.75
H 0.27 -3.05 0.59
H 1.55 -2.75 -0.59
H -0.70 -1.88 -1.15
H -0.81 3.28 0.44
H -2.31 2.46 0.96
H -2.17 3.09 -0.69
H -0.61 -0.77 0.03

Product (Å), at 0 kcal/mol:
C 2.24 -1.57 1.01
C 1.10 -2.14 0.20
N 0.14 -1.09 -0.20
S 0.82 -0.09 -1.44
C -0.21 1.29 -1.49
S 0.24 2.57 -2.39
C -1.59 1.19 -0.86
C -2.12 2.39 -0.16
O -2.21 0.15 -1.00
F -0.37 0.55 1.77
H 2.90 -2.38 1.33
H 1.87 -1.06 1.89
H 2.83 -0.86 0.43
H 0.52 -2.85 0.80
H 1.47 -2.68 -0.67
H -0.71 -1.50 -0.58
H -1.48 2.59 0.70
H -3.14 2.20 0.16
H -2.08 3.26 -0.82
H -0.21 -0.11 1.09

Changing bonds at start, saddle and product (Å; atoms numbered as listed): C7-F10 1.40, 1.62, 2.97; O9-H20 0.98, 1.84, 2.90; F10-H20 2.43, 1.88, 0.96


CC1=CCC1(S)Cl → C=C/C(C)=C(\S)Cl (ring opening)

Reactant (Å):
C -0.76 -0.82 1.54
C -0.27 0.12 0.51
C -0.34 1.43 0.25
C 0.49 1.37 -1.01
C 0.54 -0.16 -0.73
S -0.25 -1.12 -2.03
Cl 2.18 -0.79 -0.36
H 0.08 -1.34 2.01
H -1.31 -0.30 2.32
H -1.41 -1.58 1.10
H -0.83 2.25 0.75
H 1.47 1.84 -0.96
H -0.01 1.64 -1.94
H -0.26 -2.28 -1.37

Transition state (Å), 36 kcal/mol above it:
C -0.31 -0.64 1.79
C -0.19 0.03 0.47
C -0.58 1.27 0.06
C 0.22 1.60 -1.07
C 0.48 -0.52 -0.68
S -0.33 -0.93 -2.21
Cl 1.87 -1.54 -0.36
H 0.65 -0.66 2.31
H -1.02 -0.10 2.41
H -0.64 -1.68 1.69
H -1.40 1.86 0.44
H 1.30 1.63 -0.95
H -0.16 2.17 -1.91
H -0.55 -2.23 -1.92

Product (Å), at -3 kcal/mol:
C 0.15 -0.29 1.85
C -0.06 -0.14 0.37
C -0.73 1.08 -0.08
C -0.38 1.83 -1.13
C 0.34 -1.09 -0.50
S 0.14 -1.04 -2.24
Cl 1.15 -2.51 0.09
H 1.19 -0.08 2.12
H -0.47 0.43 2.38
H -0.09 -1.29 2.20
H -1.57 1.39 0.53
H 0.48 1.61 -1.74
H -0.95 2.72 -1.39
H 0.12 -2.37 -2.39

Bond lengths, start to saddle to product (Å; atoms in order): C4-C5 1.56, 2.18, 3.08


CC1=NC=C2CC21O → C=C1C=NC(C)=C1O (ring opening)

Reactant (Å):
C 1.48 1.26 0.88
C 0.66 0.44 -0.06
N 1.04 0.20 -1.31
C 0.13 -0.68 -1.83
C -0.77 -1.18 -0.88
C -1.88 -0.34 -0.49
C -0.49 -0.35 0.33
O -0.69 -0.71 1.65
H 2.12 0.61 1.47
H 2.11 1.93 0.31
H 0.84 1.81 1.56
H 0.08 -0.83 -2.89
H -2.63 -0.69 0.21
H -2.17 0.50 -1.11
H -0.17 -1.50 1.82

Transition state (Å), 1 kcal/mol above it:
C 1.55 1.26 0.91
C 0.71 0.45 -0.01
N 1.03 0.26 -1.30
C 0.16 -0.63 -1.81
C -0.74 -1.13 -0.85
C -1.92 -0.41 -0.60
C -0.38 -0.36 0.38
O -0.69 -0.65 1.68
H 2.30 0.64 1.40
H 2.08 2.02 0.33
H 0.96 1.74 1.68
H 0.11 -0.81 -2.88
H -2.58 -0.67 0.22
H -2.28 0.35 -1.29
H -0.65 -1.60 1.80

Product (Å), at -46 kcal/mol:
C 2.04 0.94 1.02
C 0.95 0.40 0.17
N 1.15 0.26 -1.25
C 0.06 -0.20 -1.74
C -0.98 -0.41 -0.71
C -2.24 -0.83 -0.89
C -0.29 0.00 0.51
O -0.83 0.04 1.76
H 2.94 0.34 0.91
H 2.29 1.96 0.72
H 1.74 0.95 2.06
H -0.06 -0.42 -2.80
H -2.93 -0.91 -0.06
H -2.60 -1.08 -1.87
H -1.56 -0.58 1.81

Bond lengths, start to saddle to product (Å; atoms in order): C6-C7 1.61, 1.83, 2.53